Calculated reaction energies (gas phase, electronic energies; relative to separate molecules; products apart, ions in contact; closed-shell steps only)

CC[N+](C)(C)CN

| product | reaction energy (kcal/mol) | kind |
|---|---|---|
| C=N.CC[NH+](C)C | +7.4 ± 0.5 |  |
| C=[NH2+].CCN(C)C | +34.8 ± 0.5 | dissociation |
| CC[NH2+]CN(C)C | +10.3 ± 0.5 | [1,3] shift of a group |
| CCN(C)C[NH2+]C | +10.9 ± 0.5 | [1,3] shift of a group |
| C=C.C[NH+](C)CN | +19.4 ± 0.5 | loss of ethylene |

---

C=C(NP)/C(S)=N\SC

| product | reaction energy (kcal/mol) | kind |
|---|---|---|
| C=C(NP)C(=S)NSC | -9.6 ± 0.6 | [1,3] hydrogen shift |
| CS/N=C1/SC1(C)NP | +5.9 ± 0.6 |  |
| CS/N=C(S)\C(C)=[NH+]/[PH-] | +15.5 ± 0.6 | [1,4] hydrogen shift |
| CS/N=C(S)\C(C)=N/P | +0.1 ± 0.6 | [1,3] hydrogen shift |

---

CSN1CC(Cl)(Br)C(=O)S1

| product | reaction energy (kcal/mol) | kind |
|---|---|---|
| C/[S+]=N/CC(Cl)(Br)C(=O)[S-] | +40.9 ± 2.1 | ring opening |
| CSn1cc(Br)c(=O)s1.Cl | 0.0 ± 0.7 | loss of hydrogen chloride |
| C=S.O=C1SNCC1(Cl)Br | +14.8 ± 0.7 |  |

---

CC=C=C(S)CC

| product | reaction energy (kcal/mol) | kind |
|---|---|---|
| C/C=C/C(=S)CC | -19.1 ± 0.5 | [1,3] hydrogen shift |
| C/C=C\C(=S)CC | -15.4 ± 0.5 | [1,3] hydrogen shift |
| CCC1=C(CC)S1 | +9.6 ± 0.5 |  |
| CC#CC(=S)CC.[H][H] | +29.3 ± 0.5 | loss of hydrogen |
| C=CC#CCC.S | +19.7 ± 0.5 | loss of hydrogen sulfide |
| CCC1=C(S)C1C | +15.2 ± 0.5 |  |
| CC.CC=C=C=S | +20.4 ± 0.5 | loss of ethane |
| C.C#CC(=S)CC | +19.4 ± 0.5 | loss of methane |

---

CP/C(O)=N\O.ClC1=CCNN1

| product | reaction energy (kcal/mol) | kind |
|---|---|---|
| CP[C@](O)(N=O)[C@]1(Cl)CCNN1 | -7.2 ± 0.8 | addition |
| CP.O/N=C(/O)N1NCC=C1Cl | +7.9 ± 0.8 |  |

---

CC[N+](C)(C)C[SiH3]

| product | reaction energy (kcal/mol) | kind |
|---|---|---|
| C=C.C[NH+](C)C[SiH3] | +18.7 ± 0.5 | loss of ethylene |
| CC[NH+](C)C[SiH2]C | -14.6 ± 0.5 |  |
| C[N+]1(C)CC[SiH2]C1.[H][H] | +9.1 ± 0.5 | loss of hydrogen |
| C=[N+](C)C.CC[SiH3] | +17.8 ± 0.5 |  |
| C[N+](C)(C)CC[SiH3] | -2.5 ± 0.5 |  |
| CC=[N+](C)C.C[SiH3] | +4.6 ± 0.5 |  |